C=C(C)CCO with 6 partners: lowest computed barriers found (gas phase, electronic energies; reactants and products apart; ±2 kJ/mol)

| partner | products | barrier (kJ/mol) | reaction energy (kJ/mol) |
|---|---|---|---|
| ozone | CC1(CCO)COOO1 | 17 | -237 |
| phosphaethene | CPC/C(C)=C/CO | 81 | -117 |
| hydrogen bromide | CC(C)(Br)CCO | 100 | -88 |
| boron trifluoride | CC(F)(CCO)CB(F)F | 121 | 65 |
| hydrogen chloride | CC(C)(Cl)CCO | 136 | -82 |
| silane | C=C(C)CCO[SiH3].[H][H] | 168 | -63 |